Calculated start, saddle point and product (electronic energies, gas phase; machine-learned potential, ±0.02 eV)

COCC(Cl)C=O → C=C(Cl)C=O.CO (loss of methanol)

Reactant (Å):
C -0.93 1.99 0.29
O -1.37 0.71 -0.15
C -0.36 -0.11 -0.67
C 0.49 -0.79 0.39
Cl 1.83 0.23 1.00
C 1.12 -2.09 -0.09
O 0.71 -2.70 -1.04
H -0.33 2.47 -0.49
H -1.83 2.57 0.46
H -0.35 1.93 1.21
H 0.29 0.44 -1.36
H -0.86 -0.90 -1.22
H -0.13 -1.02 1.26
H 1.99 -2.43 0.49

Transition state (Å), 2.41 eV above it:
C -1.07 1.86 0.28
O -1.08 0.46 -0.09
C 0.21 -0.02 -0.84
C 0.81 -0.78 0.26
Cl 2.17 -0.01 1.10
C 0.86 -2.22 0.16
O 0.19 -2.87 -0.63
H -1.18 2.45 -0.63
H -1.92 2.03 0.93
H -0.14 2.10 0.78
H 0.72 0.87 -1.18
H -0.18 -0.65 -1.63
H -0.60 -0.20 0.70
H 1.52 -2.72 0.89

Product (Å), at 0.41 eV:
C -0.90 2.72 0.27
O -1.70 1.64 -0.23
C 0.02 -1.17 -0.90
C 0.90 -1.45 0.06
Cl 1.27 -0.32 1.34
C 1.66 -2.73 0.14
O 1.53 -3.61 -0.67
H -0.53 3.27 -0.59
H -1.49 3.40 0.90
H -0.05 2.35 0.84
H -0.52 -0.24 -0.93
H -0.14 -1.93 -1.66
H -2.09 1.19 0.52
H 2.35 -2.81 1.00

Bond lengths, start to saddle to product (Å; atoms in order): O2-C3 1.40, 1.57, 3.37; C4-H13 1.09, 1.58, 4.01; O2-H13 2.55, 1.14, 0.96